Calculated reaction energies (gas phase, electronic energies; products apart; from a machine-learned potential, ±0.6 kcal/mol)

From CO[C@@H]1CO[C@]1(C)N
  C=O.CO/C=C(/C)N   reaction energy +16 kcal/mol  (retro-[2+2] cycloaddition)
  COC(CO)C(C)=N   reaction energy -5 kcal/mol
  C=COC.CC(N)=O   reaction energy -10 kcal/mol  (retro-[2+2] cycloaddition)
  C=C(N)C(CO)OC   reaction energy -4 kcal/mol